Isomers, calculated energies in kJ/mol (electronic energies, gas phase; best shapes found)

| isomer | energy |
|---|---|
| CC(C)=CC=O | 0 |
| CC(C)=C=CO | 103 ± 1 |
| C#CC(C)(C)O | 109 ± 1 |

| isomer | energy |
|---|---|
| C=C1C/C(=C(/C)N)NS1 | 0 |
| C=C1C[C@@H]2N(S1)[C@]2(C)N | 36 ± 3 |
| CC(=N)[C@@]12C[C@]1(C)SN2 | 89 ± 3 |